Isomers by computed energy, kcal/mol (gas phase, no zero-point energy; best shapes found; ±0.6 kcal/mol)

| isomer | energy |
|---|---|
| C=C1C=CCC(CS)N1C | 0 |
| C=C1CCCC(C=S)N1C | 2 |
| CN1C2=CCCC1CSC2 | 3 |
| CN/C1=C\CC/C=C\SC1 | 17 |
| C=CCSC/C(C=C)=N\C | 20 |
| [CH2-][NH+]1C2=CCCC1CSC2 | 63 |

---

| isomer | energy |
|---|---|
| CC1CNCC(=O)C1=O | 0 |
| C=C(O)C(=O)C(C)C=N | 6 |
| C=NCC(=O)/C(O)=C/C | 13 |
| C[C@H]1CN2C[C@]2(O)C1=O | 13 |
| C=NCC(C)C(=O)C=O | 16 |
| C/C=C/NCC(=O)C=O | 16 |
| C[C@H]1CN2CC(=O)[C@]12O | 31 |

---

| isomer | energy |
|---|---|
| CC1CC2=N[SiH2]CC2=CN1 | 0 |
| CC1CC2=C(C=[NH+]1)C[SiH-]N2 | 27 |
| CC1CC2=C(CN1)C[SiH]=N2 | 35 |
| C[C@H]1C=C2[N-][SiH2]C[C@@H]2C=[NH+]1 | 50 |

---

| isomer | energy |
|---|---|
| C[C@H]1CCC[C@@H]1N=N | 0 |
| C[C@H]1C[C@H](C)C1=NN | 12 |
| C=CCC(C)/C=N/N | 14 |
| C=CCC(C)CN=N | 19 |
| C=CC/C(C)=C/NN | 23 |
| C=CCN(N)/C=C\C | 30 |